Isomers, calculated energies in kcal/mol (gas phase, no zero-point energy; best shapes found; ±0.7 kcal/mol)

C/C=C1/C[C@@H](N)N(O)[C@@H]1C < C=C(CC)C(C)N(O)C=N < C/C=C(/C)C(C)N(O)C=N < CC[C@]12C[C@@H](N)N(O1)[C@@H]2C < C/C=C(\CC)CC(N)N=O
0.0, 9.0, 9.1, 13.6, 20.1